Calculated reaction path (gas phase, no zero-point energy; machine-learned potential, ±0.6 kcal/mol)

C=CCC[Si@H](C)[C@H](N)S → C=CCC[Si@H](C)[C@H]([NH3+])[S-] ([1,3] hydrogen shift)

Start (Å)
C -1.040 2.542 -2.641
C -0.277 1.749 -1.890
C -0.206 0.261 -2.036
C -0.633 -0.486 -0.760
Si 0.443 -0.181 0.750
C 2.239 -0.425 0.321
C -0.065 -1.394 2.106
N -1.512 -1.365 2.311
S 0.796 -0.988 3.649
H -1.662 2.136 -3.427
H -1.058 3.611 -2.493
H 0.330 2.196 -1.107
H 0.819 -0.026 -2.286
H -0.832 -0.042 -2.877
H -0.611 -1.563 -0.959
H -1.669 -0.233 -0.520
H 0.218 1.177 1.297
H 2.862 -0.331 1.210
H 2.576 0.312 -0.409
H 2.404 -1.416 -0.106
H 0.333 -2.392 1.875
H -1.770 -1.964 3.086
H -1.992 -1.704 1.487
H 0.366 0.278 3.730

Saddle point (Å), 30.7 kcal/mol above the start
C -1.055 2.228 -2.836
C -0.223 1.518 -2.077
C -0.104 0.027 -2.121
C -0.518 -0.645 -0.800
Si 0.481 -0.139 0.714
C 2.301 -0.290 0.378
C 0.006 -1.220 2.182
N -1.352 -0.867 2.757
S 0.998 -0.787 3.659
H -1.703 1.747 -3.556
H -1.108 3.305 -2.760
H 0.410 2.040 -1.365
H 0.932 -0.246 -2.344
H -0.715 -0.354 -2.941
H -0.424 -1.730 -0.906
H -1.579 -0.446 -0.616
H 0.108 1.235 1.126
H 2.865 -0.059 1.281
H 2.614 0.392 -0.413
H 2.553 -1.305 0.067
H 0.031 -2.287 1.958
H -1.907 -1.687 2.979
H -1.903 -0.218 2.202
H -0.653 -0.461 3.743

Product (Å), +20.5 kcal/mol from the start
C -1.119 2.374 -2.659
C -0.254 1.656 -1.944
C -0.083 0.174 -2.075
C -0.465 -0.586 -0.794
Si 0.570 -0.205 0.738
C 2.373 -0.379 0.353
C 0.051 -1.355 2.142
N -1.360 -0.953 2.633
S 1.100 -1.133 3.558
H -1.750 1.907 -3.403
H -1.212 3.442 -2.526
H 0.362 2.160 -1.205
H 0.960 -0.049 -2.317
H -0.685 -0.178 -2.915
H -0.373 -1.661 -0.980
H -1.525 -0.402 -0.580
H 0.227 1.149 1.240
H 2.958 -0.197 1.253
H 2.678 0.324 -0.424
H 2.595 -1.389 0.002
H -0.068 -2.399 1.836
H -1.530 -1.510 3.473
H -2.119 -1.049 1.955
H -1.273 0.011 2.953

Bond lengths, start to saddle to product (Å; atoms in order): S9–H24 1.34, 1.69, 2.70; N8–H24 2.87, 1.27, 1.02


CC1=CCN1/N=C(/C)S → C=C/C(C)=N/N=C(/C)S (ring opening)

Start (Å)
C -0.178 -1.793 -2.199
C -0.383 -0.388 -1.790
C -0.471 0.833 -2.339
C -0.625 1.463 -0.976
N -0.645 0.040 -0.444
N 0.337 -0.338 0.483
C 0.189 0.139 1.660
C 1.181 -0.200 2.725
S -1.181 1.180 2.070
H -1.043 -2.396 -1.925
H 0.692 -2.204 -1.687
H -0.022 -1.857 -3.272
H -0.542 1.207 -3.346
H -1.541 2.010 -0.761
H 0.243 2.004 -0.606
H 1.717 0.692 3.049
H 1.892 -0.919 2.328
H 0.678 -0.625 3.593
H -0.810 1.357 3.342

Saddle point (Å), 21.3 kcal/mol above the start
C 0.343 -1.495 -2.158
C -0.320 -0.245 -1.698
C -0.677 0.910 -2.339
C -0.832 1.814 -1.243
N -0.710 -0.016 -0.395
N 0.127 -0.585 0.539
C 0.062 -0.079 1.713
C 0.877 -0.657 2.823
S -0.988 1.302 2.052
H -0.101 -2.369 -1.687
H 1.402 -1.482 -1.905
H 0.250 -1.577 -3.239
H -0.972 1.064 -3.365
H -1.655 2.522 -1.172
H 0.031 2.076 -0.647
H 1.572 0.085 3.216
H 1.437 -1.507 2.445
H 0.232 -0.980 3.641
H -0.593 1.419 3.324

Product (Å), -20.4 kcal/mol from the start
C 0.496 -1.044 -2.021
C -0.254 0.101 -1.406
C -0.904 1.076 -2.296
C -1.333 2.278 -1.901
N -0.355 0.296 -0.138
N 0.315 -0.653 0.633
C 0.254 -0.366 1.882
C 0.905 -1.265 2.878
S -0.586 1.077 2.448
H 0.204 -1.985 -1.560
H 1.565 -0.925 -1.844
H 0.323 -1.087 -3.093
H -1.010 0.778 -3.331
H -1.807 2.954 -2.597
H -1.212 2.596 -0.876
H 1.663 -0.721 3.442
H 1.369 -2.099 2.357
H 0.169 -1.642 3.587
H -0.318 0.835 3.737

Changing bonds at start, saddle and product (Å; atoms numbered as listed): C4–N5 1.52, 2.02, 2.83


NC/C=C/C=O.[F-] → F.N/C=C\C=C\[O-] (hydrogen transfer between molecules)

Start (Å)
C 0.651 0.289 0.235
C -0.025 1.352 -0.228
C 0.628 2.649 -0.269
O 0.139 3.683 -0.687
C 0.138 -1.108 0.316
N -1.218 -1.285 -0.139
H 1.676 0.448 0.568
H -1.049 1.258 -0.562
H 1.665 2.651 0.125
H 0.878 -1.747 -0.197
H 0.191 -1.430 1.360
H -1.235 -1.203 -1.150
H -1.449 -2.305 0.088
F -1.445 -3.765 0.479

Saddle point (Å), 4.9 kcal/mol above the start
C 0.403 0.209 0.402
C -0.162 1.234 -0.295
C 0.576 2.449 -0.498
O 0.183 3.460 -1.069
C -0.107 -1.111 0.638
N -1.530 -1.313 0.333
H 1.410 0.380 0.778
H -1.167 1.185 -0.690
H 1.600 2.429 -0.071
H 0.556 -1.907 -0.054
H 0.113 -1.437 1.658
H -1.719 -0.866 -0.558
H -1.629 -2.301 0.128
F 1.013 -2.925 -0.765

Product (Å), -4.1 kcal/mol from the start
C 0.336 0.173 0.526
C -0.121 1.134 -0.408
C 0.660 2.256 -0.713
O 0.410 3.196 -1.494
C -0.272 -0.970 0.960
N -1.626 -1.321 0.620
H 1.307 0.380 0.970
H -1.076 1.029 -0.911
H 1.627 2.279 -0.156
H 0.760 -1.860 -0.381
H 0.156 -1.537 1.776
H -2.032 -0.574 0.072
H -1.652 -2.152 0.041
F 1.066 -2.545 -0.966

Bond lengths, start to saddle to product (Å; atoms in order): C5–H10 1.10, 1.25, 1.91; H10–F14 3.15, 1.32, 0.95